Lowest calculated barriers found (gas phase, electronic energies; relative to separate molecules; machine-learned potential, ±0.8 kcal/mol)

Start: C=C(S)CO.CC(F)NCO
→ C[C@H](F)NCO[C@](C)(S)CO: Ea = 46.9 kcal/mol, reaction energy -13.9 kcal/mol  (addition)
→ C[C@H](F)NCO[C@@](C)(S)CO: Ea = 56.9 kcal/mol, reaction energy -13.0 kcal/mol  (addition)
→ C[C@H](F)N(CO)C[C@@H](S)CO: Ea = 86.5 kcal/mol, reaction energy -15.4 kcal/mol  (addition)
→ C[C@](F)(C[C@@H](S)CO)NCO: Ea = 92.1 kcal/mol, reaction energy -23.3 kcal/mol  (addition)